Computed reactions and their energies (gas phase, electronic energies; products apart; machine-learned potential, ±0.6 kcal/mol)

Reactions of COC(C)(CCl)OC
1. COCC(C)(Cl)OC; energy change 2.2 kcal/mol
2. C=C(CCl)OC.CO; energy change 20.4 kcal/mol
3. CO.CO/C(C)=C/Cl; energy change 20.3 kcal/mol
4. CO.CO/C(C)=C\Cl; energy change 23.4 kcal/mol
5. CC(=O)CCl.COC; energy change 9.8 kcal/mol
6. C=O.COC(C)CCl; energy change 16.8 kcal/mol
7. C.COC(Cl)C(C)=O; energy change 0.1 kcal/mol